Isomers by computed energy, kcal/mol (electronic energies, gas phase; best shapes found; machine-learned potential, ±0.6 kcal/mol)

| isomer | energy |
|---|---|
| NC1=CC=CCC1O | 0.0 |
| N[C@]12C=CCC[C@H]1O2 | 12.6 |
| C=CC/C=C(/N)C=O | 14.8 |
| C=C/C(N)=C\CC=O | 14.9 |
| NC1=CC[C@@H]2C[C@H]1O2 | 20.0 |